Computed barriers and reaction energies (gas phase, electronic energies; machine-learned potential, ±0.03 eV)

CC(C)[C@H]1CO[C@H:1]([NH2:2])[S:3]1 → CC(C)C(CO[CH:1]=[NH:2])[SH:3] (rearrangement): broken C1–S3, N2–H4; formed S3–H4; Ea = 1.74 eV, ΔE 0.42 eV

CC(C)[C@H]1C[O:1][C@H:2]([NH2:3])S1 → CC(C)C(C[OH:1])S[CH:2]=[NH:3] (rearrangement): broken O1–C2, N3–H4; formed O1–H4; Ea = 2.32 eV, ΔE 0.37 eV

C[CH:1](C)[C@H:2]1CO[C@H](N)[S:3]1 → C[C:1](C)=[CH:2]COC(N)[SH:3] (rearrangement): broken C1–H4, C2–S3; formed S3–H4; Ea = 3.14 eV, ΔE 0.91 eV

CC(C)[C@@H]1S[C@@H:3]([NH2:4])[O:2][CH2:1]1 → CC(C)C(S[CH:3]=[O:2])[CH2:1][NH2:4] (rearrangement): broken C1–O2, C3–N4; formed C1–N4; Ea = 3.15 eV, ΔE 0.07 eV

C[CH:1]([CH3:2])[C@H:3]1CO[C@H](N)[S:4]1 → C[C@H:1]1[C@@H:3]([CH3:2])CO[C@H](N)[S:4]1 (rearrangement): broken C1–C2, C3–S4; formed C1–S4, C2–C3; Ea = 3.96 eV, ΔE 0.05 eV